Calculated reactions, lowest barriers found (gas phase, no zero-point energy; products apart; machine-learned potential)

Start: C[C@@H]1N[C@H](S)CSS1
- C[C@@H]1[NH2+][C@H]([S-])CSS1: barrier 134 ± 2 kJ/mol, ΔE = 81 ± 2 kJ/mol  ([1,3] hydrogen shift)
- C/C=N/C(S)CSS: barrier 161 ± 2 kJ/mol, ΔE = 62 ± 2 kJ/mol
- CC1N=CCSS1.S: barrier 191 ± 2 kJ/mol, ΔE = 80 ± 2 kJ/mol  (loss of hydrogen sulfide)
- CSSC(C)NC=S: barrier 309 ± 2 kJ/mol, ΔE = 2 ± 2 kJ/mol

---

Start: C=CC(O)(BN)C(=O)Cl
- C=C/C(O)=C(/Cl)OBN: barrier 141 ± 3 kJ/mol, ΔE = -55 ± 3 kJ/mol  ([1,3] shift of a group)
- C=CC(=O)BN.Cl.[C-]#[O+]: barrier 152 ± 3 kJ/mol, ΔE = 72 ± 3 kJ/mol
- B=N.C/C=C(\O)C(=O)Cl: barrier 224 ± 3 kJ/mol, ΔE = 104 ± 3 kJ/mol
- C#C.NB/C(O)=C(/O)Cl: barrier 304 ± 3 kJ/mol, ΔE = 213 ± 3 kJ/mol  (loss of acetylene)
- C=C[C@@]1(O)BN[C@]1(O)Cl: barrier 322 ± 3 kJ/mol, ΔE = 109 ± 3 kJ/mol
- O=C(Cl)C1(O)BNCC1: barrier 380 ± 3 kJ/mol, ΔE = -40 ± 3 kJ/mol

---

Start: CC(C)(ON)OCS
- C=S.CC(C)(O)ON: barrier 155 ± 2 kJ/mol, ΔE = 66 ± 2 kJ/mol
- C=C(C)OCS.NO: barrier 284 ± 2 kJ/mol, ΔE = 95 ± 2 kJ/mol

---

Start: COC(C)(C)[C@@H]1O[C@H]1[SiH3]
- C=C(O[SiH3])C(C)(C)OC: barrier 219 ± 9 kJ/mol, ΔE = -160 ± 3 kJ/mol
- COC(C)(C)/C=C\O[SiH3]: barrier 229 ± 9 kJ/mol, ΔE = -142 ± 3 kJ/mol
- COC(C)(C)/C=C/O[SiH3]: barrier 250 ± 3 kJ/mol, ΔE = -146 ± 3 kJ/mol
- COC(C)(C)C(=O)C[SiH3]: barrier 255 ± 9 kJ/mol, ΔE = -123 ± 3 kJ/mol
- CC(C)=C1OC1[SiH3].CO: barrier 327 ± 3 kJ/mol, ΔE = 100 ± 3 kJ/mol  (loss of methanol)

---

Start: CCOC(=O)[BH2-]/[N+](N)=C(\O)CF
- C=C(O)[N+](=N)[BH2-]C(=O)OCC.F: barrier 224 ± 4 kJ/mol, ΔE = 121 ± 4 kJ/mol  (loss of hydrogen fluoride)
- C=C.N/[N+]([BH2-]C(=O)O)=C(/O)CF: barrier 291 ± 4 kJ/mol, ΔE = 86 ± 4 kJ/mol  (loss of ethylene)
- CCOC(=O)[BH2-]N(N)C#[O+].CF: barrier 459 ± 4 kJ/mol, ΔE = 142 ± 4 kJ/mol  (loss of fluoromethane)

---

Start: O=C1CC[C@@H]2NCC[C@@H]12
- NCCC1=CCCC1=O: barrier 226 ± 3 kJ/mol, ΔE = -27 ± 3 kJ/mol
- O=CCCC1=CCCN1: barrier 233 ± 3 kJ/mol, ΔE = 28 ± 3 kJ/mol
- OC1=CC[C@@H]2NCC[C@@H]12: barrier 315 ± 3 kJ/mol, ΔE = 62 ± 3 kJ/mol  ([1,3] hydrogen shift)
- CCC1NCCC1=C=O: barrier 326 ± 3 kJ/mol, ΔE = 55 ± 3 kJ/mol